Ring closure (ring of 4): 12 computed examples (gas phase, no zero-point energy; closed-shell steps only; from a machine-learned potential)

(reaction energy, barrier; kJ/mol)
- C=Cc1nosc1=O → O=C1SON2CC=C12: 184 ± 2, 232 ± 2
- C=C(C=O)/C(S)=C/C → CC1CC(C=O)=C1S: 10 ± 2, 155 ± 2
- C=C(N)/C(F)=C(/C)OC → COC1(C)CC(N)=C1F: 25 ± 3, 201 ± 3
- C=C(F)C(=C)C(=O)OC → C=C(F)C1=C(OC)OC1: 161 ± 3, 254 ± 3
- C/C=C/C(S)=C=C(C)N → C/C(N)=C1\C(S)=CC1C: -24 ± 3, 146 ± 3
- CC(=C=C=O)C=N → CC1=CNC1=C=O: 69 ± 2, 202 ± 2
- O=NC1=CCCSC1 → C1CC2ON=C2CS1: 10 ± 2, 149 ± 2
- C=N/C(Cl)=C(\F)Cl → FC1(Cl)CN=C1Cl: -29 ± 2, 156 ± 2
- C=C(Cl)C(=C)CC → CCC1=C(Cl)CC1: 23 ± 2, 177 ± 2
- C/C=C(F)/C(O)=C(/N)CC → CC[C@@]1(N)C(O)=C(F)[C@H]1C: 52 ± 3, 157 ± 3
- C=C(C)/C=C/OCC → CCOC1C=C(C)C1: 52 ± 1, 170 ± 1
- C=C=C(C=O)N(C)C → C=C1OC=C1N(C)C: 62 ± 3, 188 ± 2